Lowest calculated barriers found (gas phase, no zero-point energy; products apart)

C=NC(=C)C(O)CC
- CCC(O)C1=NCC1: barrier 37.2 ± 0.6 kcal/mol; ΔE 0.2 ± 0.6 kcal/mol  (ring closure (ring of 4))
- C=C.C=N/C(C)=C\O: barrier 55.6 ± 0.6 kcal/mol; ΔE 18.9 ± 0.6 kcal/mol  (loss of ethylene)
- C=C=NC.CCC=O: barrier 56.6 ± 0.6 kcal/mol; ΔE 20.2 ± 0.6 kcal/mol
- C=N[C@]1(C)O[C@@H]1CC: barrier 62.4 ± 0.6 kcal/mol; ΔE 5.2 ± 0.6 kcal/mol
- CCC1(O)C/C1=N/C: barrier 68.5 ± 2.1 kcal/mol; ΔE 20.4 ± 0.6 kcal/mol
- C/N=C1\CCCC1O: barrier 70.5 ± 2.1 kcal/mol; ΔE -19.2 ± 0.6 kcal/mol
- C=NC(=C)/C=C/C.O: barrier 76.2 ± 0.6 kcal/mol; ΔE 9.7 ± 0.6 kcal/mol  (loss of water)
- C=CN=C.CCC=O: barrier 90.4 ± 0.6 kcal/mol; ΔE 15.3 ± 0.6 kcal/mol


C/C(=C\CO)SCS
- C=S.CC(=S)CCO: barrier 32.8 ± 0.6 kcal/mol; ΔE 19.1 ± 0.6 kcal/mol
- C/C(S)=C\CO.C=S: barrier 45.5 ± 0.6 kcal/mol; ΔE 25.4 ± 0.6 kcal/mol
- C=CC(=C)SCS.O: barrier 64.0 ± 0.6 kcal/mol; ΔE 9.6 ± 0.6 kcal/mol  (loss of water)
- C=C=C(C)SCS.O: barrier 79.0 ± 0.6 kcal/mol; ΔE 20.8 ± 0.6 kcal/mol  (loss of water)
- C=C=CCO.SCS: barrier 85.4 ± 0.6 kcal/mol; ΔE 36.7 ± 0.6 kcal/mol